Easiest reactions found, calculated (electronic energies, gas phase; products apart; machine-learned potential)

{
  "reactant": "C=C(C)C(N)(OBr)PC",
  "reactions_ev": [
    {
      "product": "C=C(C)C(N)(Br)OPC",
      "barrier": 0.63,
      "reaction_energy": -1.87,
      "error": 0.04
    },
    {
      "product": "C=C(C)/C(N)=P\\C.OBr",
      "barrier": 1.73,
      "reaction_energy": 0.71,
      "error": 0.03
    },
    {
      "product": "C=C(C)C(=N)PC.OBr",
      "barrier": 1.76,
      "reaction_energy": 0.65,
      "error": 0.03
    }
  ]
}

{
  "reactant": "C=CCC1=[Si](C)S1",
  "reactions_ev": [
    {
      "product": "C=CC[Si](C)=C=S",
      "barrier": 1.28,
      "reaction_energy": 0.16,
      "error": 0.02
    },
    {
      "product": "C=C[C@H]1C(=S)[Si@@H]1C",
      "barrier": 1.68,
      "reaction_energy": 0.26,
      "error": 0.02
    },
    {
      "product": "C=C1CC(=S)[SiH]1C",
      "barrier": 1.78,
      "reaction_energy": -0.62,
      "error": 0.02
    },
    {
      "product": "CC1CC2=[Si](C1)S2",
      "barrier": 2.8,
      "reaction_energy": -0.36,
      "error": 0.09
    }
  ]
}

{
  "reactant": "CC[C@](C)(O)S[C@H](C)N",
  "reactions_ev": [
    {
      "product": "CC(N)S.CCC(C)=O",
      "barrier": 2.19,
      "reaction_energy": 0.49,
      "error": 0.03
    },
    {
      "product": "CC.CC(=O)SC(C)N",
      "barrier": 3.89,
      "reaction_energy": 0.2,
      "error": 0.03,
      "type": "loss of ethane"
    }
  ]
}

{
  "reactant": "NCS(=O)(=O)Cl",
  "reactions_ev": [
    {
      "product": "C=N.Cl.O=S=O",
      "barrier": 0.85,
      "reaction_energy": 0.89,
      "error": 0.02
    }
  ]
}